Lowest calculated barriers found (gas phase, electronic energies; reactants and products apart; closed-shell steps only)

CC(=O)O.COCN(C)C

| product | reaction energy (kJ/mol) | barrier (kJ/mol) | kind |
|---|---|---|---|
| CC(O)O.CO[C]N(C)C | 157 ± 3 | 208 ± 3 |  |
| COCOC(C)(O)N(C)C | 27 ± 3 | 292 ± 3 |  |
| CC(=O)N(C)C.COCO | 6 ± 3 | 318 ± 3 |  |

BC1CCCC1=O

| product | reaction energy (kJ/mol) | barrier (kJ/mol) | kind |
|---|---|---|---|
| BOC1=CCCC1 | -82 ± 2 | 25 ± 2 | [1,3] shift of a group |
| B=CCCCC=O | 174 ± 2 | 177 ± 2 |  |
| BC1=C(O)CCC1 | -9 ± 2 | 215 ± 2 | [1,3] hydrogen shift |
| BC1CCC=C1O | 53 ± 2 | 317 ± 2 | [1,3] hydrogen shift |

OCCCOCCO

| product | reaction energy (kJ/mol) | barrier (kJ/mol) | kind |
|---|---|---|---|
| C=COCCCO.O | 42 ± 1 | 322 ± 1 | loss of water |
| C=O.COCCCO | 90 ± 1 | 365 ± 2 | loss of formaldehyde |
| C=O.CCOCCO | 74 ± 1 | 392 ± 2 | loss of formaldehyde |
| O=CCCOCCO.[H][H] | 95 ± 1 | 404 ± 2 | loss of hydrogen |

COCC1CO1.O=[N+]([O-])O

| product | reaction energy (kJ/mol) | barrier (kJ/mol) | kind |
|---|---|---|---|
| COCC1C[O+]1[O-].O=[NH+][O-] | 336 ± 3 | 346 ± 9 |  |

C[C@H](CCl)[C@H](CO)CCl

| product | reaction energy (kJ/mol) | barrier (kJ/mol) | kind |
|---|---|---|---|
| C=C(CO)C(C)CCl.Cl | 69 ± 3 | 252 ± 3 | loss of hydrogen chloride |
| C=C(CCl)C(C)CCl.O | 41 ± 3 | 292 ± 3 | loss of water |
| C[C@H](CCl)[C@@H](Cl)CCO | -10 ± 3 | 303 ± 3 |  |
| C[C@H](Cl)C[C@H](CO)CCl | -21 ± 3 | 315 ± 3 |  |
| C=O.CC(CCl)CCCl | 70 ± 3 | 393 ± 3 | loss of formaldehyde |

C=COC.COCc1ccc(C)cc1

| product | reaction energy (kJ/mol) | barrier (kJ/mol) | kind |
|---|---|---|---|
| COC[C@@]12C=C[C@@](C)(C=C1)[C@H](OC)C2 | 13 ± 2 | 177 ± 2 | [4+2] cycloaddition |